Calculated relative energies of isomers, kcal/mol (electronic energies, gas phase; best shapes found; machine-learned potential, ±0.5 kcal/mol)

C=CC#C/N=C(/N)Cl < NC1(Cl)CC=C=C=N1 < N/C(Cl)=N\[C]C1=CC1
0.0, 39.7, 59.9

---

C[C@H]([SiH2]O)[C@@H]1CS1 < C/C(=C\CS)[SiH2]O < CC1(CCS)O[SiH2]1
0.0, 2.7, 32.1

---

CCC(BN)=C=O < CCC1BNC1=O < NBC1(C=O)CC1 < NBC1=C(O)CC1
0.0, 6.3, 10.0, 19.3

---

CCC#CCC(Cl)=C=N < CCC#CC=C=C(N)Cl < CC/C=C1C=C\1C(=N)Cl
0.0, 4.0, 11.5

---

C/C=C(/C#N)CNC < CCC1(C#N)CN1C < C=NCC(=C=N)CC
0.0, 8.7, 22.9

---

CC(=O)N(C(=N)S)C(C)S < C=C([O-])/[N+](=C(\N)S)C(C)S < CC(=O)[NH+](C(=N)S)C(C)[S-]
0.0, 29.9, 42.6

---

N/C=C\C=C=O < N/C=C/C=C=O < NC1C=C[C]O1
0.0, 1.3, 37.0

---

CCC1(C)OC(C)=CC1=O < C/C=C(\C)C(=O)/C=C(/C)O < C=C1C(=O)C[C@](C)(O)[C@@H]1C < C/C=C(\C)C(=O)CC(C)=O < C=C(C)OC(C)C(C)=C=O
0.0, 7.9, 8.3, 10.7, 37.1

---

CCC(C=S)NC < CCCNCC=S < CC[C@H]1NC[C@@H]1S
0.0, 2.2, 2.6

---

NC1C=CCSC1 < N[C@H]1C=CC[C@H]1S < C/C=C\C(N)=C\S < C=C/C=C(/N)CS < C=C(N)/C=C\CS < C=CCC1(N)CS1 < C=CC(S)C(=C)N < NC1(CS)C=CC1
0.0, 2.1, 9.1, 9.5, 12.4, 13.1, 14.6, 24.6